Computed reactions, easiest found (electronic energies, gas phase; reactants and products apart; closed-shell steps only; from a machine-learned potential, ±2 kJ/mol)

From C=C(C)C(=O)NC

| product | reaction energy (kJ/mol) | barrier (kJ/mol) |
|---|---|---|
| C=C(C)/C(O)=N\C | 62 | 192 |
| CN1C(=O)C1(C)C | 126 | 283 |
| C=CC.CN=C=O | 85 | 335 |

* * *

From Nc1ccc(CCCl)cc1

| product | reaction energy (kJ/mol) | barrier (kJ/mol) |
|---|---|---|
| C=Cc1ccc(N)cc1.Cl | 71 | 246 |
| N=C1C=CC(CCCl)=CC1 | 115 | 340 |

* * *

From CC(N)C(=N)CN

| product | reaction energy (kJ/mol) | barrier (kJ/mol) |
|---|---|---|
| CC(N)/C(N)=C\N | 13 | 279 |
| C=CC(=N)CN.N | 68 | 315 |
| CCN.N#CCN | 42 | 376 |

* * *

From CC(=O)O.CCCCCl

| product | reaction energy (kJ/mol) | barrier (kJ/mol) |
|---|---|---|
| CCCCOC(C)=O.Cl | 15 | 263 |
| CCCC(Cl)C(C)=O.O | 42 | 338 |
| CC(=O)CCCCCl.O | 39 | 338 |
| C.CCC(CCl)C(=O)O | -5 | 443 |

* * *

From COC(Cl)CN

| product | reaction energy (kJ/mol) | barrier (kJ/mol) |
|---|---|---|
| COC1CN1.Cl | 137 | 177 |
| CO/C=C/N.Cl | 91 | 180 |
| COCC=N.Cl | 83 | 229 |
| CO[C-](Cl)C[NH3+] | 277 | 289 |
| CCl.NCC=O | 39 | 315 |
| CO.N/C=C/Cl | 86 | 335 |
| C=N.COCCl | 114 | 462 |

* * *

From Br.CC(Cl)C=O

| product | reaction energy (kJ/mol) | barrier (kJ/mol) |
|---|---|---|
| C[C@H](Cl)[C@H](O)Br | -61 | 83 |
| C[C@H](Cl)[C@@H](O)Br | -60 | 90 |
| CCCl.O=CBr | -1 | 228 |
| CC(Cl)C(=O)Br.[H][H] | 34 | 228 |